Computed reactions, easiest found (gas phase, no zero-point energy; products apart; closed-shell steps only; from a machine-learned potential, ±0.6 kcal/mol)

CCC(=C=N)N=C1OCCO1
* C/C=C(\C#[NH+])[N-]C1OCCO1, barrier 70.3 kcal/mol; energy change 49.9 kcal/mol  ([1,4] hydrogen shift)


C/C=C(/S)C(C)CN
* C/C=C(\S)CC.C=N, barrier 50.1 kcal/mol; energy change 21.3 kcal/mol
* CCC(=S)C(C)CN, barrier 53.6 kcal/mol; energy change -3.1 kcal/mol
* C=C(C)/C(S)=C\C.N, barrier 68.6 kcal/mol; energy change 12.0 kcal/mol  (loss of ammonia)
* CC=C=C(C)CN.S, barrier 83.6 kcal/mol; energy change 31.6 kcal/mol  (loss of hydrogen sulfide)


C1CP2NCC2CO1
* NCC1COCC=P1, barrier 51.2 kcal/mol; energy change 7.0 kcal/mol
* C=CCOCCP=N, barrier 58.6 kcal/mol; energy change 21.0 kcal/mol
* C=CP1NCC1CO, barrier 73.8 kcal/mol; energy change 11.3 kcal/mol
* C=C1CNP1CCO, barrier 90.8 kcal/mol; energy change 12.4 kcal/mol